Calculated reaction energies (gas phase, no zero-point energy; relative to separate molecules; products apart, ions in contact; closed-shell steps only)

CC[C@:1]12CCC[C@H:2]([CH2:3]1)[CH2:4]2>>CC[C:1](CCC[CH:2]=[CH2:3])=[CH2:4]
broken C1–C3, C2–C4
ΔE = +58 ± 2 kJ/mol

C[CH2:1][C@:2]12CCC[C@H](C1)[CH2:3]2>>C/[CH:1]=[C:2]1/CCCC([CH3:3])C1
broken C1–H4, C2–C3; formed C3–H4
ΔE = -44 ± 2 kJ/mol


CC(C)=[C:1]1C=N[CH2:2]1>>CC(C)=[C:1]=CN=[CH2:2]
broken C1–C2
ΔE = +40 ± 2 kJ/mol

CC(C)=[C:1]1CN=[CH:2]1>>CC(C)=[CH:1]C[N+]#[C-:2]
broken C1–C2, C2–H3; formed C1–H3
ΔE = -22 ± 2 kJ/mol

CC(=C1C=[N:2]C1)[CH3:1]>>CC(C1=C[NH:2]C1)=[CH2:1]
broken C1–H3; formed N2–H3
ΔE = +24 ± 2 kJ/mol

C[C:1](C)=C1C=N[CH2:2]1>>C[CH:1](C)C1=CN=[CH:2]1
broken C2–H3; formed C1–H3
ΔE = +150 ± 2 kJ/mol


FC(F)(F)/[CH:1]=C\[CH2:2][Br:3]>>FC(F)(F)[CH:1](C=[CH2:2])[Br:3]
broken C2–Br3; formed C1–Br3
ΔE = 0 ± 2 kJ/mol

FC(F)(F)/[CH:1]=[CH:2]\[CH2:3][Br:4]>>FC(F)(F)[C@@H:1]1[C@H:2]([Br:4])[CH2:3]1
broken C3–Br4; formed C1–C3, C2–Br4
ΔE = +29 ± 2 kJ/mol

F[C:2](F)(/C=C\[CH2:1]Br)[F:3]>>F[C:2](F)=C/C=[CH:1]/Br.[FH:3]
broken C1–H4, C2–F3; formed F3–H4
ΔE = +103 ± 2 kJ/mol

F[C:2](F)(/C=[CH:1]\CBr)[F:3]>>F[C:2](F)=C[CH:1](CBr)[F:3]
broken C2–F3; formed C1–F3
ΔE = +60 ± 2 kJ/mol

F[C:2](F)(/[CH:1]=C\CBr)[F:3]>>F[C:2](F)=[C:1]=CCBr.[FH:3]
broken C1–H4, C2–F3; formed F3–H4
ΔE = +191 ± 2 kJ/mol


C#C[c:1]1nc(Cl)o[cH:2]1.C[S:3][SH:4]>>C#C[C:1]1([S:3](C)=[S:4])N=C(Cl)O[CH2:2]1
broken S4–H5; formed C1–S3, C2–H5
ΔE = +10 ± 3 kJ/mol

C#Cc1co[c:1](Cl)[n:2]1.C[S:3][SH:4]>>C#CC1=CO[CH:1](Cl)[N:2]1[S:3](C)=[S:4]
broken S4–H5; formed C1–H5, N2–S3
ΔE = +61 ± 3 kJ/mol

C#Cc1nc(Cl)o[cH:1]1.CS[SH:2]>>C#CC1=[N+]=C(Cl)O[CH2:1]1.CS[S-:2]
broken S2–H3; formed C1–H3
ΔE = +106 ± 9 kJ/mol

CS[SH:3].Clc1nc([C:2]#[CH:1])co1>>CS[S:3][C:2](c1coc(Cl)n1)=[CH2:1]
broken S3–H4; formed C1–H4, C2–S3
ΔE = -175 ± 3 kJ/mol


C[BH2-]O/C=[CH:1]\C=[NH+:2]/[C:3](=O)[CH3:4]>>C[BH2-]/[O+]=C/[CH2:1]C=[NH:2].O=[C:3]=[CH2:4]
broken N2–C3, C4–H5; formed C1–H5
ΔE = +199 ± 3 kJ/mol

C[BH2-]O/C=C\C=[NH+:1]/[C:2](=O)[CH3:3]>>C[BH2-]O/C=C\C=[N:1]/[C:2]#[O+].[CH4:3]
broken N1–H4, C2–C3; formed C3–H4
ΔE = +83 ± 3 kJ/mol


BC1=[CH:1]C[CH2:2]C(BN)=C1Br>>BC1=C(Br)C(BN)=[CH:2]C[CH2:1]1
broken C2–H3; formed C1–H3
ΔE = -1 ± 3 kJ/mol

BC1=C[CH2:1]C[C:2](BN)=C1Br>>BC1=C(Br)[CH:2](BN)C[CH:1]=C1
broken C1–H3; formed C2–H3
ΔE = +5 ± 3 kJ/mol

BC1=[CH:1]C[CH2:2][C:3](BN)=C1Br>>BC1=C(Br)[C@H:3](BN)[C@H:2]2C[C@@H:1]12
broken C2–H4; formed C1–C2, C3–H4
ΔE = +52 ± 3 kJ/mol